Computed activation energies (electronic energies, gas phase; closed-shell steps only)

reactant: C=C=C/[N:1]=C/[CH2:2]C(C)C
product: C=C=C[NH:1]/C=[CH:2]\C(C)C
bonds: broken C2–H3; formed N1–H3
barrier: 302 ± 3 kJ/mol

reactant: C=C=C/N=C/[CH2:1][CH:2](C)[CH3:3]
product: C=C=C/N=C/[CH3:1].C[CH:2]=[CH2:3]
bonds: broken C1–C2, C3–H4; formed C1–H4
barrier: 330 ± 9 kJ/mol

reactant: C=[C:1]=C/N=[CH:2]/CC(C)[CH3:3]
product: C=[C:1]1C=N[CH2:2]CC(C)[CH2:3]1
bonds: broken C3–H4; formed C1–C3, C2–H4
barrier: 342 ± 3 kJ/mol

reactant: CC/C(=C(\C)[CH2:2][N:3](C)C)[CH3:1]
product: CCC(C(C)=[CH2:2])=[CH2:1].C[NH:3]C
bonds: broken C1–H4, C2–N3; formed N3–H4
barrier: 209 ± 3 kJ/mol

reactant: FC(F)(F)OC(C[CH:3]=[CH2:4])C(=[O:1])[OH:2]
product: FC(F)(F)O[C@@H]1C[C@H:3]([CH3:4])[O:1]C1=[O:2]
bonds: broken O2–H5; formed O1–C3, C4–H5
barrier: 226 ± 4 kJ/mol

reactant: OC([CH:2](OC(F)(F)F)[CH2:1]C=[CH2:4])=[O:3]
product: O/C(=[CH:2]\OC(F)(F)F)[O:3][CH2:4]C=[CH2:1]
bonds: broken C1–C2; formed O3–C4
barrier: 255 ± 4 kJ/mol

reactant: FC(F)(F)OC(C[CH:3]=[CH2:4])C(=[O:1])[OH:2]
product: FC(F)(F)OC1C[CH2:3][CH2:4][O:1]C1=[O:2]
bonds: broken O2–H5; formed O1–C4, C3–H5
barrier: 266 ± 4 kJ/mol

reactant: OC([CH:1](C[CH:3]=[CH2:4])OC(F)(F)F)=[O:2]
product: OC1=[C:1](OC(F)(F)F)C[CH:3]([CH3:4])[O:2]1
bonds: broken C1–H5; formed O2–C3, C4–H5
barrier: 310 ± 4 kJ/mol

reactant: CSC[CH:1](C(O)=[O:2])[CH2:3][CH3:4]
product: CSC[CH:1]=C(O)[OH:2].[CH2:3]=[CH2:4]
bonds: broken C1–C3, C4–H5; formed O2–H5
barrier: 289 ± 3 kJ/mol

reactant: CC[CH:1](CSC)C(O)=[O:2]
product: CC[C:1](CSC)=C(O)[OH:2]
bonds: broken C1–H3; formed O2–H3
barrier: 318 ± 3 kJ/mol

reactant: CC[CH:1](CSC)[C:2](=O)[OH:3]
product: CC[CH2:1]CSC.O=[C:2]=[O:3]
bonds: broken C1–C2, O3–H4; formed C1–H4
barrier: 321 ± 3 kJ/mol

reactant: CSCC(C[CH3:3])[C:1](O)=[O:2]
product: CSCC1C[CH2:3][C:1]1(O)[OH:2]
bonds: broken C3–H4; formed C1–C3, O2–H4
barrier: 392 ± 3 kJ/mol

reactant: CC[C:1]1=[C:2]([C:3]N)[CH2:4]1
product: CC[C:1]#[C:2][C:3](N)=[CH2:4]
bonds: broken C1–C4, C2–C4; formed C3–C4
barrier: 136 ± 2 kJ/mol

reactant: CCC1=[C:1]([C][NH2:2])[CH2:3]1
product: CCC(=[C:1]=C=[NH:2])[CH3:3]
bonds: broken C1–C3, N2–H4; formed C3–H4
barrier: 152 ± 2 kJ/mol

reactant: CCC1=C([C:1]N)[CH2:2]1
product: CCC1=C2[C@@H:1](N)[C@H:2]12
bonds: broken C2–H3; formed C1–C2, C1–H3
barrier: 160 ± 2 kJ/mol

reactant: CC[C:1]1=C([C][NH2:2])C1
product: CC[CH:1]1CC1=C=[NH:2]
bonds: broken N2–H3; formed C1–H3
barrier: 190 ± 2 kJ/mol

reactant: N[C:2]C1=C(C[CH3:1])C1
product: N[CH:2]1C2=C(C2)C[CH2:1]1
bonds: broken C1–H3; formed C1–C2, C2–H3
barrier: 193 ± 2 kJ/mol

reactant: CCC1=C([C:1][NH2:2])C1
product: CCC1=C([CH:1]=[NH:2])C1
bonds: broken N2–H3; formed C1–H3
barrier: 218 ± 2 kJ/mol

reactant: CCN(C)[C:1](C)([CH3:2])[Br:3]
product: CCN(C)[C:1](C)=[CH2:2].[BrH:3]
bonds: broken C1–Br3, C2–H4; formed Br3–H4
barrier: 81 ± 2 kJ/mol

reactant: C[CH2:1][N:2](C)[C:3](C)(C)[Br:4]
product: C[CH2:1][Br:4].C[N:2]=[C:3](C)C
bonds: broken C1–N2, C3–Br4; formed C1–Br4
barrier: 278 ± 3 kJ/mol

reactant: CC[N:1]([CH3:2])[C:3](C)(C)[Br:4]
product: CC[N:1]=[C:3](C)C.[CH3:2][Br:4]
bonds: broken N1–C2, C3–Br4; formed C2–Br4
barrier: 296 ± 3 kJ/mol

reactant: CC(C)(Br)[N:3](C)[CH2:2][CH3:1]
product: CC(C)(Br)[NH:3]C.[CH2:1]=[CH2:2]
bonds: broken C1–H4, C2–N3; formed N3–H4
barrier: 320 ± 2 kJ/mol

reactant: CC[N:1](C)[C:2](C)(Br)[CH3:3]
product: CC[NH:1]C.C[C:2](Br)=[CH2:3]
bonds: broken N1–C2, C3–H4; formed N1–H4
barrier: 323 ± 2 kJ/mol